Calculated start, saddle point and product (gas phase, electronic energies; ±0.6 kcal/mol)

C=NNC(=O)C(=N)Cl → C#N.N=C(O)C(=N)Cl (loss of hydrogen cyanide)

Start (Å)
C 1.85 1.22 -0.91
N 0.94 1.59 -0.10
N -0.01 0.68 0.30
C -0.34 -0.53 -0.27
O 0.22 -1.06 -1.19
C -1.51 -1.19 0.46
N -1.64 -1.32 1.70
Cl -2.68 -1.84 -0.62
H 1.94 0.23 -1.34
H 2.57 1.99 -1.17
H -0.67 1.08 0.95
H -0.85 -0.91 2.19

Saddle point (Å), 47.8 kcal/mol above the start
C 1.15 1.40 -1.41
N 0.90 1.88 -0.33
N 0.65 0.39 0.91
C 0.12 -0.56 0.18
O 0.73 -0.97 -0.86
C -1.25 -1.12 0.50
N -1.70 -1.36 1.65
Cl -2.22 -1.45 -0.89
H 1.10 0.10 -1.38
H 1.34 1.97 -2.32
H 0.01 0.80 1.58
H -0.99 -1.13 2.36

Product (Å), -12.4 kcal/mol from the start
C 2.40 2.35 -2.17
N 1.74 1.49 -1.78
N -0.04 0.44 1.20
C -0.52 -0.42 0.40
O -0.15 -0.51 -0.87
C -1.54 -1.45 0.78
N -1.55 -2.12 1.85
Cl -2.80 -1.71 -0.38
H 0.51 0.19 -1.05
H 3.01 3.15 -2.53
H -0.49 0.38 2.11
H -0.74 -1.86 2.41

Changing bonds at start, saddle and product (Å; atoms numbered as listed): C1–H9 1.08, 1.31, 3.08; N2–N3 1.38, 1.95, 3.63; O5–H9 2.15, 1.24, 0.97